Isomers, calculated energies in kcal/mol (electronic energies, gas phase; best shapes found)

| isomer | energy |
|---|---|
| C=C(C)C1=CC=CC1 | 0 |
| C=C(C)C1=CCC=C1 | 1 ± 1 |
| C=C(C)[C@@]12C=C[C@@H]1C2 | 50 ± 1 |

| isomer | energy |
|---|---|
| C/C=C(\F)C(=N)SC | 0 |
| C/C=C(/F)C(=N)SC | 4 ± 1 |
| C/C=C/C(=N/F)SC | 42 ± 1 |
| C/C=C\C(=N\F)SC | 45 ± 1 |
| CC=C=C(NF)SC | 71 ± 1 |

| isomer | energy |
|---|---|
| C=C/C=N/C(=N)O | 0 |
| C=C=CNC(N)=O | 1 ± 1 |
| C=C/C=N\C(=N)O | 3 ± 1 |
| C=C=CNC(=N)O | 15 ± 1 |

| isomer | energy |
|---|---|
| C=C1B(C)NCC1C | 0 |
| C=C(C)C(=C)B(C)N | 7 ± 1 |
| CB(N)[C@]12C[C@@]1(C)C2 | 25 ± 1 |
| C=C(C)C1(C)NB1C | 40 ± 1 |

| isomer | energy |
|---|---|
| CC/C(C)=N/N | 0 |
| CC/C(C)=N\N | 1 ± 1 |
| CCC(C)N=N | 6 ± 1 |
| C[C@@H]1[C@H](C)N1N | 23 ± 1 |

| isomer | energy |
|---|---|
| N/C(=C\Br)CCC(=O)C(=O)O | 0 |
| C=C1N[C@@](C)(C(=O)O)O[C@@H]1Br | 1 ± 1 |
| C=C(OC(Br)C(=C)N)C(=O)O | 18 ± 1 |
| C=C(N)[C@@H](Br)O[C@@]1(C)OC1=O | 37 ± 1 |

| isomer | energy |
|---|---|
| C[C@@H]1C[C@]2(C)C=C[Si@H]1CC2 | 0 |
| CC[Si@@H]1C=C=C(C)C[C@H]1C | 36 ± 1 |
| CC[Si@@H]1CC2=C(C)C[C@H]1C2 | 37 ± 1 |

| isomer | energy |
|---|---|
| NN1CP=NC=C1C=O | 0 |
| NN1CPN=CC1=C=O | 11 ± 1 |
| N=NCPNC=C=C=O | 24 ± 1 |
| N[NH+]1CP=NC=C1[C-]=O | 50 ± 1 |

| isomer | energy |
|---|---|
| C=CC(=O)C=C=C(O)P(C)S | 0 |
| C=CC(=O)C#CC(O)P(C)S | 6 ± 1 |
| C=CC(O)=C=C=C(O)P(C)S | 15 ± 1 |
| C=CC(=[OH+])C=C=C(O)P(C)[S-] | 18 ± 2 |

| isomer | energy |
|---|---|
| CCOC(C=O)C(C)C | 0 |
| CCO[C@@H]1COC[C@H]1C | 1 ± 1 |
| C=C(OCC)C(C)CO | 5 ± 1 |
| C=C(C)C(CO)OCC | 11 ± 1 |